[1,3] hydrogen shift, calculated barrier and reaction energy (gas phase, no zero-point energy; closed-shell steps only; machine-learned potential, ±0.5 kcal/mol)

(barrier, reaction energy; kcal/mol)
[NH+]#CCC=O → N=C=CC=[OH+]: 52, -8
CCC(=O)C(F)P → C/C=C(/O)C(F)P: 70, +11
C/C=C(/N)NCCC → CCCNC(=N)CC: 53, -11
N=C1CC[C@@H]2CC[C@H]12 → NC1=C2CCC2CC1: 76, +14
P/C=C/C1CC1 → P=CCC1CC1: 67, 0
CCC(=C=NN)NOC → CCC(/C=N/N)=N\OC: 38, -33
C/C(Cl)=C/C(=O)P → CC(Cl)=C=C(O)P: 63, +24
CS(=O)/C=C/P → [CH2-][S+](O)/C=C/P: 51, +29
N=C(F)CF → N/C(F)=C/F: 73, +14
F/C=C/P → FCC=P: 63, 0